Isomers, calculated energies in kcal/mol (gas phase, electronic energies; best shapes found; ±0.6 kcal/mol)

B/C=C(/P)C(=O)OC < C/[O+]=C/C1(C=O)[BH2-]P1 < CO[C@H]1[BH2-][C@@]1(P)C#[O+] < CO/C=C(/P)C1=[O+][BH2-]1
0.0, 12.2, 18.2, 18.4

C=C1C(C)=C(C=O)C1S < C=C=C(C)/C(C=O)=C\S < CC1=C(C)[C@]2(C=O)S[C@H]12 < C=C=C(C)/C(C=O)=C/S < CC1=C(C)C(C=O)=C1S < CC1=C(CS)C=C1C=O
0.0, 5.4, 7.4, 8.6, 22.1, 31.8